Calculated reactions, lowest barriers found (gas phase, electronic energies; reactants and products apart; closed-shell steps only; from a machine-learned potential)

Reactions of C=CC(S)C(S)S
- C/C=C/S.S=CS: reaction energy 14.6 ± 0.5 kcal/mol, barrier 39.9 ± 0.5 kcal/mol
- C=CC(S)C=S.S: reaction energy 18.6 ± 0.5 kcal/mol, barrier 47.1 ± 0.5 kcal/mol
- C[C@H]1S[C@@H]1C(S)S: reaction energy -7.2 ± 0.5 kcal/mol, barrier 54.6 ± 0.5 kcal/mol
- C[C@H]1S[C@H](S)[C@@H]1S: reaction energy -9.1 ± 0.5 kcal/mol, barrier 56.2 ± 0.6 kcal/mol
- C=C/C(S)=C/S.S: reaction energy 12.2 ± 0.5 kcal/mol, barrier 64.4 ± 2.1 kcal/mol
- C=CCS.S=CS: reaction energy 16.5 ± 0.5 kcal/mol, barrier 76.2 ± 0.5 kcal/mol
- C=CC=S.SCS: reaction energy 19.3 ± 0.5 kcal/mol, barrier 76.7 ± 0.5 kcal/mol

* * *

Reactions of CNN=C=C=S.F[C@H]1O[C@H]2P[C@@H]12
- CN/N=C1/C(=S)O[C@H]2P[C@H]2[C@H]1F: reaction energy -63.2 ± 0.9 kcal/mol, barrier 50.6 ± 2.2 kcal/mol

* * *

Reactions of CC1(C)C(=S)C1S
- CC(C)=C(S)C=S: reaction energy -21.4 ± 0.5 kcal/mol, barrier 10.0 ± 0.5 kcal/mol
- CC(C)=CC(=S)S: reaction energy -24.3 ± 0.5 kcal/mol, barrier 48.8 ± 2.2 kcal/mol

* * *

Reactions of C/C(=N\CN)OCS
- C/C(=[NH+]\CN)OC[S-]: reaction energy 12.8 ± 0.6 kcal/mol, barrier 14.7 ± 0.6 kcal/mol
- C/C(O)=N\CN.C=S: reaction energy 18.0 ± 0.6 kcal/mol, barrier 51.5 ± 0.6 kcal/mol
- C/C(S)=N\CN.C=O: reaction energy 23.6 ± 0.6 kcal/mol, barrier 71.2 ± 0.6 kcal/mol

* * *

Reactions of CO[C@]12CCN[C@H](O1)S2
- COC(=O)CCNC=S: reaction energy -34.1 ± 0.7 kcal/mol, barrier 13.1 ± 0.7 kcal/mol
- COC(=S)CCNC=O: reaction energy -24.6 ± 0.7 kcal/mol, barrier 18.9 ± 0.6 kcal/mol

* * *

Reactions of CC/C=C/C=[O+]\COC
- C=[O+]COC/C=C/CC: reaction energy 21.8 ± 0.4 kcal/mol, barrier 39.9 ± 0.4 kcal/mol
- CCC=C=COC[OH+]C: reaction energy 35.9 ± 0.4 kcal/mol, barrier 45.9 ± 0.4 kcal/mol